Computed activation energies (gas phase, electronic energies; closed-shell steps only; from a machine-learned potential, ±2 kJ/mol)

product, barrier (kJ/mol)

C=C(C[SiH2]C)NN
C=C1C[SiH](C)NN1.[H][H]	239

* * *

CC(Cl)C1=CNOCO1
C=O.CC(Cl)C(=O)C=N	76